Isomers by computed energy, kcal/mol (electronic energies, gas phase; best shapes found; machine-learned potential, ±0.5 kcal/mol)

| isomer | energy |
|---|---|
| S[C@H]1CN[C@H](Br)C1 | 0.0 |
| BrC1CCSCN1 | 0.9 |
| C=NC(Br)CCS | 15.3 |
| SC/C=C\NCBr | 15.4 |

---

| isomer | energy |
|---|---|
| CC(=S)C(C)(C)/C=N/N | 0.0 |
| C=C(S)C(C)(C)/C=N/N | 4.8 |
| CC1(C)[C@H](N=N)[C@@]1(C)S | 13.8 |